Calculated reactions, lowest barriers found (gas phase, no zero-point energy; reactants and products apart; closed-shell steps only; from a machine-learned potential)

reactant: C=NC1(C(C)N)C=C1
product: CC(N)C1=NCC=C1
barrier: 34.0 ± 0.6 kcal/mol
reaction energy: -59.6 ± 0.6 kcal/mol

reactant: C=NC1(C(C)N)C=C1
product: C#N.CC(N)C1=CC1
barrier: 45.7 ± 0.6 kcal/mol
reaction energy: +4.0 ± 0.6 kcal/mol

reactant: C=NC1(C(C)N)C=C1
product: CC=N.CN=C1C=C1
barrier: 57.7 ± 0.6 kcal/mol
reaction energy: +20.1 ± 0.6 kcal/mol

reactant: C=NC1(C(C)N)C=C1
product: C=N[C@]12C[C@H]1N[C@@H]2C
barrier: 59.2 ± 2.1 kcal/mol
reaction energy: -12.0 ± 0.6 kcal/mol

reactant: C/C=N/C(N)=C(\CN)C(C)C
product: CC/N=C(N)\C(=C/N)C(C)C
barrier: 33.1 ± 0.8 kcal/mol
reaction energy: -11.6 ± 0.8 kcal/mol

reactant: C/C=N/C(N)=C(\CN)C(C)C
product: CC/N=C(N)\C(=C\N)C(C)C
barrier: 52.9 ± 0.8 kcal/mol
reaction energy: -10.0 ± 0.8 kcal/mol

reactant: CC1C/C1=N/C#CC(=S)Br
product: C=C1N=C(Br)C(=C=S)C1C
barrier: 30.4 ± 0.7 kcal/mol
reaction energy: -56.3 ± 0.7 kcal/mol

reactant: CC1C/C1=N/C#CC(=S)Br
product: CC1=C(N=C=CC(=S)Br)C1
barrier: 54.1 ± 0.7 kcal/mol
reaction energy: -0.8 ± 0.7 kcal/mol

reactant: CC1C/C1=N/C#CC(=S)Br
product: C=CCC#[N+]/[C-]=C\C(=S)Br
barrier: 54.3 ± 0.7 kcal/mol
reaction energy: +8.3 ± 0.7 kcal/mol

reactant: CC(S)/C=C\F.CC1(F)NC1=N
product: C[C@H](S)[C@@H](CF)NC1=N[C@]1(C)F
barrier: 35.5 ± 0.9 kcal/mol
reaction energy: -29.9 ± 0.8 kcal/mol

reactant: CC(C)(CF)C(N)(S)CF
product: CC(C)(CF)C([NH3+])([S-])CF
barrier: 27.1 ± 0.7 kcal/mol
reaction energy: +15.5 ± 0.7 kcal/mol

reactant: CC(C)(CF)C(N)(S)CF
product: CC(C)(CF)C(=N)CF.S
barrier: 40.8 ± 0.7 kcal/mol
reaction energy: +14.2 ± 0.7 kcal/mol

reactant: CC(C)(CF)C(N)(S)CF
product: CC(C)(CF)C(N)=S.CF
barrier: 76.5 ± 0.8 kcal/mol
reaction energy: +2.0 ± 0.7 kcal/mol

reactant: BCC(CC)C(C)(C)N
product: C[BH2-]CC(CC)C(C)=[NH2+]
barrier: 47.6 ± 0.6 kcal/mol
reaction energy: +20.2 ± 0.6 kcal/mol

reactant: BCC(CC)C(C)(C)N
product: CC[C@H]1C[BH2-]C[C@@]1(C)[NH3+]
barrier: 59.0 ± 0.6 kcal/mol
reaction energy: +10.0 ± 0.6 kcal/mol

reactant: BCC(CC)C(C)(C)N
product: BCC(CC)=C(C)C.N
barrier: 76.0 ± 0.6 kcal/mol
reaction energy: +12.7 ± 0.6 kcal/mol

reactant: BCC(CC)C(C)(C)N
product: BCC(CC)C(=C)C.N
barrier: 76.1 ± 0.6 kcal/mol
reaction energy: +15.4 ± 0.6 kcal/mol

reactant: BCC(CC)C(C)(C)N
product: B/C=C/CC.CC(C)N
barrier: 81.5 ± 0.6 kcal/mol
reaction energy: +17.5 ± 0.6 kcal/mol

reactant: BCC(CC)C(C)(C)N
product: BCC(CC)C(C)=N.C
barrier: 88.1 ± 2.1 kcal/mol
reaction energy: +12.8 ± 0.6 kcal/mol

reactant: BCC(CC)C(C)(C)N
product: BCCCC.CC(C)=N
barrier: 98.5 ± 0.6 kcal/mol
reaction energy: +15.8 ± 0.6 kcal/mol

reactant: CCC[C@H](S)[C@](C)(O)CC
product: CC/C=C/C(C)(O)CC.S
barrier: 68.6 ± 0.8 kcal/mol
reaction energy: +19.8 ± 0.7 kcal/mol

reactant: CCC[C@H](S)[C@](C)(O)CC
product: CCCC(C)C(=O)CC.S
barrier: 70.7 ± 0.7 kcal/mol
reaction energy: +6.0 ± 0.7 kcal/mol

reactant: CCC[C@H](S)[C@](C)(O)CC
product: CCC(C)=O.CCCCS
barrier: 85.3 ± 0.7 kcal/mol
reaction energy: +9.4 ± 0.7 kcal/mol

reactant: CCC[C@H](S)[C@](C)(O)CC
product: C.CCCC(S)C(=O)CC
barrier: 86.3 ± 0.7 kcal/mol
reaction energy: +5.9 ± 0.7 kcal/mol

reactant: CCC[C@H](S)[C@](C)(O)CC
product: CC.CCCC(S)C(C)=O
barrier: 87.7 ± 0.7 kcal/mol
reaction energy: +8.6 ± 0.7 kcal/mol

reactant: CC1=C(CO)N1.Cl[C@H]1O[C@H]1Cl
product: CC1=C(CO)[NH+]1C(Cl)C([O-])Cl
barrier: 28.6 ± 0.8 kcal/mol
reaction energy: -24.3 ± 0.8 kcal/mol

reactant: CC1=C(CO)N1.Cl[C@H]1O[C@H]1Cl
product: C[C@]1(Cl)N[C@@]1(CO)[C@@H](Cl)C=O
barrier: 40.5 ± 0.9 kcal/mol
reaction energy: -84.1 ± 0.8 kcal/mol

reactant: CC1=C(CO)N1.Cl[C@H]1O[C@H]1Cl
product: C/C(=C(/N)CO)[C@]1(Cl)O[C@H]1Cl
barrier: 47.4 ± 0.8 kcal/mol
reaction energy: -79.6 ± 0.8 kcal/mol

reactant: CCC(=N)C(Cl)(Cl)C(C)=N
product: CC(N)=C(Cl)Cl.CCC#N
barrier: 36.3 ± 0.7 kcal/mol
reaction energy: +4.2 ± 0.7 kcal/mol

reactant: CCC(=N)C(Cl)(Cl)C(C)=N
product: CC#N.CCC(N)=C(Cl)Cl
barrier: 40.3 ± 0.7 kcal/mol
reaction energy: +3.8 ± 0.7 kcal/mol

reactant: CCC(=N)C(Cl)(Cl)C(C)=N
product: CC(=N)C(Cl)Cl.CCC#N
barrier: 88.7 ± 0.7 kcal/mol
reaction energy: +3.1 ± 0.7 kcal/mol

reactant: CCC(=N)C(Cl)(Cl)C(C)=N
product: CC#N.CCC(=N)C(Cl)Cl
barrier: 93.3 ± 0.7 kcal/mol
reaction energy: +4.4 ± 0.7 kcal/mol

reactant: CCC(=N)C(Cl)(Cl)C(C)=N
product: C.CCC(=N)C(Cl)(Cl)C#N
barrier: 104.9 ± 0.7 kcal/mol
reaction energy: +14.2 ± 0.7 kcal/mol

reactant: N=C=C1CCCCOC1=S
product: N#CC1=C(S)OCCCC1
barrier: 26.6 ± 0.7 kcal/mol
reaction energy: -16.8 ± 0.7 kcal/mol

reactant: N=C=C1CCCCOC1=S
product: C=CCCC(=C=N)C(=O)S
barrier: 54.5 ± 0.7 kcal/mol
reaction energy: +0.4 ± 0.7 kcal/mol

reactant: N=C=C1CCCCOC1=S
product: N[C][C@]12C[C@H]1CCOC2=S
barrier: 69.1 ± 0.7 kcal/mol
reaction energy: +28.1 ± 0.7 kcal/mol

reactant: N=C=C1CCCCOC1=S
product: N=C=C(C=S)CCCC=O
barrier: 73.0 ± 0.7 kcal/mol
reaction energy: +5.4 ± 0.7 kcal/mol

reactant: N=C=C1CCCCOC1=S
product: N=C=C1C[C@H]2CCO[C@@]12S
barrier: 84.6 ± 2.1 kcal/mol
reaction energy: +16.4 ± 0.7 kcal/mol

reactant: C=C(C)CN=O.CC1CNB1N
product: C[C@H](CN=O)CNB1NC[C@@H]1C
barrier: 62.0 ± 0.9 kcal/mol
reaction energy: -16.8 ± 0.8 kcal/mol

reactant: ON1CNC1
product: C=[NH+]C[N-]O
barrier: 43.0 ± 2.0 kcal/mol
reaction energy: +40.3 ± 2.0 kcal/mol

reactant: ON1CNC1
product: C1=NCN1.O
barrier: 61.2 ± 0.3 kcal/mol
reaction energy: -26.4 ± 0.4 kcal/mol

reactant: ON1CNC1
product: OCN1CN1
barrier: 63.1 ± 0.6 kcal/mol
reaction energy: -16.3 ± 0.3 kcal/mol